Isomers, calculated energies in kcal/mol (gas phase, electronic energies; best shapes found)

[SiH3]C1C=COC=C1  0
[SiH3]C1=C[C@@H]2O[C@@H]2C1  9 ± 1
C1O[C@@H]2[SiH2][C@@H]3[C@H]1[C@@H]32  13 ± 1
[SiH2-]C1C=C[O+]=CC1  57 ± 2